Calculated reactions, lowest barriers found (electronic energies, gas phase; products apart; closed-shell steps only)

**CC(CN(C)C)SCCO**

| product | barrier (kcal/mol) | reaction energy (kcal/mol) |
|---|---|---|
| C=O.CSC(C)CN(C)C | 96.3 ± 0.7 | 18.6 ± 0.7 |

---

**C#C/C(C=C)=C(\N)NCC**

| product | barrier (kcal/mol) | reaction energy (kcal/mol) |
|---|---|---|
| C=C=C(C=C)C(=N)NCC | 41.5 ± 0.7 | -3.6 ± 0.7 |

---

**CC(C)CC(=N)OC[N+](=O)[O-]**

| product | barrier (kcal/mol) | reaction energy (kcal/mol) |
|---|---|---|
| C=O.CC(C)CC#N.O=NO | 40.7 ± 0.8 | 18.9 ± 0.8 |
| CC(C)CC(=N)OCON=O | 54.1 ± 0.8 | -4.8 ± 0.8 |
| CC(C)/C=C(\[NH-])OC[N+](=O)O | 62.2 ± 2.1 | 52.2 ± 2.1 |
| CC(C)CC(=N)O/C=[N+](\[O-])O | 64.3 ± 0.8 | 14.8 ± 0.8 |

---

**CC(C)(C(F)=C=S)C(N)(N)F**

| product | barrier (kcal/mol) | reaction energy (kcal/mol) |
|---|---|---|
| CC(C)(C(=N)N)C(F)=C=S.F | 29.6 ± 0.8 | 9.8 ± 0.8 |
| CC1(C)C(F)=C([S-])NC1([NH3+])F | 54.4 ± 0.8 | 21.3 ± 0.8 |
| C=C(C)C(N)(N)F.FC#CS | 67.7 ± 0.8 | 49.5 ± 0.8 |
| CC(=S)/C(F)=C(/C)C(N)(N)F | 75.9 ± 0.8 | -8.8 ± 0.8 |